Calculated start, saddle point and product (gas phase, electronic energies; from a machine-learned potential, ±0.5 kcal/mol)

CCCONCF → C=NOCCC.F (loss of hydrogen fluoride)

17
reactant, positions in Å
C -1.917 1.403 1.499
C -0.663 0.548 1.384
C -0.179 0.474 -0.045
O 0.988 -0.338 -0.059
N 1.444 -0.452 -1.404
C 1.556 -1.821 -1.736
F 2.533 -2.488 -1.004
H -1.722 2.432 1.200
H -2.284 1.418 2.523
H -2.715 1.018 0.864
H 0.134 0.957 2.005
H -0.858 -0.463 1.741
H 0.058 1.468 -0.434
H -0.941 0.029 -0.692
H 2.362 -0.020 -1.410
H 1.836 -1.893 -2.785
H 0.609 -2.316 -1.538

17
transition state, 49.1 kcal/mol above the reactant
C -1.943 1.546 1.452
C -0.843 0.495 1.389
C -0.300 0.373 -0.013
O 0.667 -0.690 -0.000
N 1.258 -0.786 -1.238
C 1.519 -1.958 -1.703
F 3.535 -1.193 -1.616
H -1.574 2.522 1.136
H -2.322 1.646 2.467
H -2.779 1.279 0.807
H -0.027 0.751 2.063
H -1.229 -0.475 1.701
H 0.189 1.297 -0.329
H -1.087 0.127 -0.729
H 2.049 -0.144 -1.442
H 2.029 -2.024 -2.644
H 1.101 -2.813 -1.191

17
product, -5.6 kcal/mol relative to the reactant
C -1.531 1.637 1.578
C -0.835 0.295 1.407
C -0.106 0.233 0.088
O 0.486 -1.069 -0.011
N 1.165 -1.175 -1.208
C 1.706 -2.316 -1.359
F 1.202 0.842 -2.973
H -0.821 2.461 1.516
H -2.027 1.697 2.545
H -2.284 1.789 0.806
H -0.120 0.131 2.215
H -1.560 -0.517 1.450
H 0.680 0.988 0.033
H -0.788 0.380 -0.752
H 1.199 0.138 -2.348
H 2.257 -2.472 -2.273
H 1.619 -3.091 -0.606

Bond lengths, start to saddle to product (Å; atoms in order): N5–H15 1.01, 1.04, 1.74; C6–F7 1.39, 2.16, 3.58; F7–H15 2.51, 1.83, 0.94